Calculated relative energies of isomers, kcal/mol (gas phase, electronic energies; best shapes found)

C=[NH+][B-](=N)OC < COB1CNN1 < CNNB1CO1 < COBCN=N < C=[B-]([NH+]=N)OC < CO[B-]1=CN[NH2+]1
0.0, 16.6 ± 0.4, 28.1 ± 0.4, 33.9 ± 0.4, 36.1 ± 2.1, 60.3 ± 0.4

[NH3+]CC1=NCOC1 < COC[N+]#CCN < C[O+]1CN=C1CN < C[OH+]CN=C=CN
0.0, 28.7 ± 0.5, 54.3 ± 0.5, 59.0 ± 0.5